Isomers by computed energy, kcal/mol (gas phase, no zero-point energy; best shapes found; ±0.6 kcal/mol)

C/C=C(/N)N(C)SBO  0.0
CC(O)C1=[N+](C)S[BH2-]N1  8.9
C[C@@H](O)[C@@]1(N)BSN1C  35.1

---

CCNC(=O)O/C=N/N  0.0
CCNC(=O)OCN=N  4.6
C=NNOC(=O)NCC  33.3

---

C[C@@]1(F)C[C@@H](N)N=C1F  0.0
C/C(=C/C(N)F)C(=N)F  8.7
CC(F)(/C=C/N)C(=N)F  10.7
C[C@@]1(F)[C@@H](C=N)[C@@]1(N)F  30.5
C[C@@]1(F)[C@H](C=N)[C@]1(N)F  30.6
C[C@@]1(F)[C@H]2[C@@H](N)N[C@]21F  49.6

---

C=C1CC(F)C(Br)=C1C  0.0
CC1=C(C)C(Br)=C(F)C1  3.5
CC1=C(Br)C(F)=CC1C  3.9
CC1=CC(F)C(Br)=C1C  4.8